Calculated reactions and barriers (gas phase, no zero-point energy; reactants and products apart; closed-shell steps only)

CC(C)[C:1]1(C)[O:2][CH2:3][SiH2:4]1 → CC(C)[C:1](C)=[SiH2:4].[O:2]=[CH2:3] (retro-[2+2] cycloaddition): broken C1–O2, C3–Si4; Ea = 55 ± 2 kcal/mol; energy change 33 ± 1 kcal/mol

CC(C)[C:1]1([CH3:2])[SiH2]C[O:3]1 → CC(C)[C:1]([SiH2]C[OH:3])=[CH2:2] (rearrangement): broken C1–O3, C2–H4; formed O3–H4; Ea = 58 ± 1 kcal/mol; energy change -7 ± 1 kcal/mol

CC(C)[C:1]1(C)[O:2][CH2:3][SiH2:4]1 → CC(C)[C:1](C)=[O:2].[CH2:3]=[SiH2:4] (retro-[2+2] cycloaddition): broken C1–Si4, O2–C3; Ea = 60 ± 1 kcal/mol; energy change 18 ± 1 kcal/mol

C[CH:1](C)[C:2]1(C)[SiH2]C[O:3]1 → C[C:1](C)=[C:2](C)[SiH2]C[OH:3] (rearrangement): broken C1–H4, C2–O3; formed O3–H4; Ea = 60 ± 1 kcal/mol; energy change -9 ± 1 kcal/mol

CC(C)C1(C)[O:1]C[SiH2:2]1 → CC(C)C1(C)[OH+:1]C[SiH-:2]1 (hydrogen shift): broken Si2–H3; formed O1–H3; Ea = 69 ± 1 kcal/mol; energy change 53 ± 1 kcal/mol

* * *

C=CCCOC(=[NH:1])[CH2:2][CH2:3][CH2:4]O → C=CCCOC([NH2:1])=[CH2:2].O[CH:4]=[CH2:3] (fragmentation): broken C2–C3, C4–H5; formed N1–H5; Ea = 68 ± 1 kcal/mol; energy change 31 ± 1 kcal/mol

* * *

C[C@:1]1(BN)[O:2]/[C:3](=N/S)[C@:4]1(C)Br → C/[C:1](BN)=[C:4](/C)Br.SN=[C:3]=[O:2] (retro-[2+2] cycloaddition): broken C1–O2, C3–C4; Ea = 43 ± 2 kcal/mol; energy change 1 ± 1 kcal/mol

C[C@]1(B[NH2:1])O/[C:2](=[N:3]/S)[C@]1(C)Br → C[C@]12B[NH:1][C@:2]([NH:3]S)(O1)[C@]2(C)Br (rearrangement): broken N1–H4; formed N1–C2, N3–H4; Ea = 64 ± 1 kcal/mol; energy change 23 ± 1 kcal/mol

C[C@]1(BN)O/[C:1](=N/[SH:2])[C@:3]1(C)Br → C[C@](BN)(O[C:1]#[N+][S-:2])[C@@H:3](C)Br (rearrangement): broken C1–C3, S2–H4; formed C3–H4; Ea = 67 ± 1 kcal/mol; energy change 24 ± 1 kcal/mol

* * *

CO/[CH:1]=C(C)/C=[C:2](/C)Cl → CO[C@@H:1]1C(C)=C[C@:2]1(C)Cl (ring closure (ring of 4)): formed C1–C2; Ea = 41 ± 1 kcal/mol; energy change 7 ± 1 kcal/mol

CO/C=C(C)/C=[C:1](/[CH3:2])[Cl:3] → CO/C=C(\C)C=[C:1]=[CH2:2].[ClH:3] (loss of hydrogen chloride): broken C1–Cl3, C2–H4; formed Cl3–H4; Ea = 70 ± 1 kcal/mol; energy change 30 ± 1 kcal/mol

CO/[CH:1]=C([CH3:2])/[CH:3]=[C:4](/C)Cl → CO[C@@H:1]1C(=[CH2:2])[C@@H:3]1[C@H:4](C)Cl (rearrangement): broken C2–H5; formed C1–C3, C4–H5; Ea = 77 ± 2 kcal/mol; energy change 24 ± 1 kcal/mol

CC(/C=[C:3](/C)Cl)=[CH:2]\O[CH3:1] → C/C(=C\[C@H:3](C)Cl)[C@H:2]1O[CH2:1]1 (rearrangement): broken C1–H4; formed C1–C2, C3–H4; Ea = 99 ± 1 kcal/mol; energy change 5 ± 1 kcal/mol

* * *

Brc1no[cH:3][n:2]1.NC(C=O)[NH:1]N → N[C@@H](C=O)[N:1](N)[C@@H:3]1ON=C(Br)[NH:2]1 (addition): broken N1–H4; formed N1–C3, H4–N2; Ea = 38 ± 1 kcal/mol; energy change -4 ± 1 kcal/mol

Brc1n[cH:2]o[n:3]1.NNC(C=O)[NH2:1] → NN[C@H](C=O)[NH:1][C@H:2]1N=C(Br)[NH:3]O1 (addition): broken N1–H4; formed N1–C2, H4–N3; Ea = 40 ± 1 kcal/mol; energy change 8 ± 1 kcal/mol

Brc1no[cH:3][n:2]1.NNC(C=O)[NH2:1] → NN[C@H](C=O)[NH:1][C@@H:3]1ON=C(Br)[NH:2]1 (addition): broken N1–H4; formed N1–C3, H4–N2; Ea = 40 ± 1 kcal/mol; energy change -2 ± 1 kcal/mol

* * *

C#C[C:2](O/C(=C/C)[BH2:1])=[CH2:3] → C#C[CH:2]1O/C(=C/C)[BH:1][CH2:3]1 (rearrangement): broken B1–H4; formed B1–C3, C2–H4; Ea = 20 ± 1 kcal/mol; energy change -24 ± 1 kcal/mol

C=C(O/C(=C/C)[BH2:1])[C:2]#[CH:3] → C=C1O/C(=C/C)[BH:1][CH:3]=[CH:2]1 (rearrangement): broken B1–H4; formed B1–C3, C2–H4; Ea = 32 ± 1 kcal/mol; energy change -54 ± 1 kcal/mol

C/C=C(/OC(C#[CH:3])=[CH2:2])[BH2:1] → C/C=C1/OC(=C=[CH2:3])[CH2:2][BH:1]1 (rearrangement): broken B1–H4; formed B1–C2, C3–H4; Ea = 44 ± 1 kcal/mol; energy change -27 ± 1 kcal/mol

C/C=C(/OC(C#[CH:3])=[CH2:2])[BH2:1] → C/C=C1/OC([CH3:2])=C=[CH:3][BH:1]1 (rearrangement): broken B1–H4; formed B1–C3, C2–H4; Ea = 48 ± 1 kcal/mol; energy change -11 ± 1 kcal/mol

* * *

C[C:1](OCC[OH:3])=[NH:2] → C[C:1]1([NH2:2])OCC[O:3]1 (rearrangement): broken O3–H4; formed C1–O3, N2–H4; Ea = 43 ± 1 kcal/mol; energy change -2 ± 1 kcal/mol

C[C:2]([O:1]CCO)=[NH:3] → C[C:2]#[N:3].OCC[OH:1] (fragmentation): broken O1–C2, N3–H4; formed O1–H4; Ea = 68 ± 1 kcal/mol; energy change 12 ± 1 kcal/mol

OCCOC(=[NH:1])[CH3:2] → OCCOC([NH2:1])=[CH2:2] ([1,3] hydrogen shift): broken C2–H3; formed N1–H3; Ea = 75 ± 1 kcal/mol; energy change 13 ± 1 kcal/mol

CC(=N)[O:2][CH2:1][CH2:3]O → CC(=N)[OH:2].O[CH:3]=[CH2:1] (fragmentation): broken C1–O2, C3–H4; formed O2–H4; Ea = 78 ± 1 kcal/mol; energy change 13 ± 1 kcal/mol

CC(=N)O[CH2:1][CH2:2][OH:3] → CC(=N)O[CH3:1].[CH2:2]=[O:3] (loss of formaldehyde): broken C1–C2, O3–H4; formed C1–H4; Ea = 91 ± 1 kcal/mol; energy change 23 ± 1 kcal/mol

OCCO[C:1](=[NH:2])[CH3:3] → OCCO[C:1]#[N:2].[CH4:3] (loss of methane): broken C1–C3, N2–H4; formed C3–H4; Ea = 109 ± 1 kcal/mol; energy change 29 ± 1 kcal/mol

* * *

CC(CO)SC/C(=[N:1]\C)[CH3:2] → CC(CO)SCC([NH:1]C)=[CH2:2] ([1,3] hydrogen shift): broken C2–H3; formed N1–H3; Ea = 68 ± 1 kcal/mol; energy change 1 ± 1 kcal/mol